Easiest reactions found, calculated (gas phase, electronic energies; products apart; closed-shell steps only)

Reactant: B/C(=N\C)N1[C@@H](C)[C@@H]1O
Product: B/C(=N\C(C)C=O)NC
Barrier: 56 ± 3 kJ/mol
Reaction energy: -88 ± 3 kJ/mol

Reactant: B/C(=N\C)N1[C@@H](C)[C@@H]1O
Product: C[C@H]1[C@H](O)N(C)C2=[N+]1[BH2-]2
Barrier: 124 ± 3 kJ/mol
Reaction energy: -121 ± 3 kJ/mol

Reactant: B/C(=N\C)N1[C@@H](C)[C@@H]1O
Product: B[C@@H](C)[C@H](O)N=C=NC
Barrier: 152 ± 3 kJ/mol
Reaction energy: -70 ± 3 kJ/mol

Reactant: B/C(=N\C)N1[C@@H](C)[C@@H]1O
Product: C=CC1N=C(NC)[BH2-][OH+]1
Barrier: 164 ± 3 kJ/mol
Reaction energy: -154 ± 3 kJ/mol

Reactant: B/C(=N\C)N1[C@@H](C)[C@@H]1O
Product: B/C(=N\C)NC(C)C=O
Barrier: 195 ± 3 kJ/mol
Reaction energy: -91 ± 3 kJ/mol

Reactant: B/C(=N\C)N1[C@@H](C)[C@@H]1O
Product: C/C=[N+]1/C(=N/C)[BH2-]C1O
Barrier: 221 ± 9 kJ/mol
Reaction energy: -47 ± 3 kJ/mol

---

Reactant: CC/C(Br)=C(/Cl)OC
Product: CCC(C)(Br)C(=O)Cl
Barrier: 305 ± 3 kJ/mol
Reaction energy: -130 ± 2 kJ/mol

Reactant: CC/C(Br)=C(/Cl)OC
Product: Br.CC=C=C(Cl)OC
Barrier: 318 ± 2 kJ/mol
Reaction energy: 135 ± 2 kJ/mol

---

Reactant: C#C[C@@H](C)O[C@@H](F)C(C)=O
Product: C=C=CC.CC(=O)C(=O)F
Barrier: 177 ± 3 kJ/mol
Reaction energy: -11 ± 3 kJ/mol

---

Reactant: CCSCc1cccs1
Product: C=C1CC=CS1.CC=S
Barrier: 222 ± 3 kJ/mol
Reaction energy: 173 ± 3 kJ/mol

Reactant: CCSCc1cccs1
Product: C=C.SCc1cccs1
Barrier: 334 ± 3 kJ/mol
Reaction energy: 113 ± 3 kJ/mol

Reactant: CCSCc1cccs1
Product: CCSC=C=C/C=C\S
Barrier: 402 ± 3 kJ/mol
Reaction energy: 199 ± 3 kJ/mol

Reactant: CCSCc1cccs1
Product: CCSCC=C=CC=S
Barrier: 447 ± 3 kJ/mol
Reaction energy: 203 ± 3 kJ/mol